Computed reactions, easiest found (gas phase, no zero-point energy; reactants and products apart; closed-shell steps only)

{
 "reactant": "C=C1O[C][C@]2(N)C[C@H]12",
 "reactions_kcal_mol": [
  {
   "product": "C=C=CCC(N)=C=O",
   "barrier": 20.7,
   "reaction_energy": -21.8,
   "error": 0.6
  },
  {
   "product": "C=CC(=C)OC#CN",
   "barrier": 27.1,
   "reaction_energy": -2.2,
   "error": 0.6
  },
  {
   "product": "C=C1O[C@H]2N[C@]23C[C@H]13",
   "barrier": 46.4,
   "reaction_energy": 0.5,
   "error": 0.6
  },
  {
   "product": "CC1=CCC(=N)[C]O1",
   "barrier": 61.9,
   "reaction_energy": -6.6,
   "error": 0.6
  },
  {
   "product": "C=CC1=C(N)C1.[C-]#[O+]",
   "barrier": 74.7,
   "reaction_energy": -17.4,
   "error": 0.6,
   "type": "loss of carbon monoxide"
  },
  {
   "product": "C=C1CCC(=N)[C]O1",
   "barrier": 86.5,
   "reaction_energy": -3.9,
   "error": 0.6
  }
 ]
}

{
 "reactant": "C1NO[C@H]2O[C@@H]12.C=NC(F)=C=S",
 "reactions_kcal_mol": [
  {
   "product": "C=N/C(F)=C(/[S-])[NH+]1CC2OC2O1",
   "barrier": 6.8,
   "reaction_energy": -18.3,
   "error": 0.8,
   "type": "addition"
  },
  {
   "product": "FC(=C=S)N1C[C@H]2CNO[C@H]2O1",
   "barrier": 48.6,
   "reaction_energy": -11.0,
   "error": 2.2
  },
  {
   "product": "F/C(C=S)=N\\C[C@]12CNO[C@H]1O2",
   "barrier": 66.0,
   "reaction_energy": -42.1,
   "error": 0.9,
   "type": "addition"
  }
 ]
}

{
 "reactant": "CB/C(=C/Cl)[SiH2]S",
 "reactions_kcal_mol": [
  {
   "product": "CB1S[SiH2]/C1=C\\Cl.[H][H]",
   "barrier": 27.8,
   "reaction_energy": -0.3,
   "error": 0.5,
   "type": "loss of hydrogen"
  },
  {
   "product": "C.Cl/C=C1/BS[SiH2]1",
   "barrier": 35.5,
   "reaction_energy": -4.3,
   "error": 0.5,
   "type": "loss of methane"
  },
  {
   "product": "CB(S)/C([SiH3])=C/Cl",
   "barrier": 36.8,
   "reaction_energy": -5.2,
   "error": 0.5
  },
  {
   "product": "B/C(=C/Cl)[SiH](C)S",
   "barrier": 44.1,
   "reaction_energy": 0.6,
   "error": 0.5
  },
  {
   "product": "C#C[SiH2]S.CBCl",
   "barrier": 55.8,
   "reaction_energy": 8.8,
   "error": 0.5
  }
 ]
}

{
 "reactant": "C/C=C1\\C=NB[SiH2]1",
 "reactions_kcal_mol": [
  {
   "product": "B=[N+]=C/C([SiH2-])=C\\C",
   "barrier": 40.4,
   "reaction_energy": 38.7,
   "error": 2.1,
   "type": "ring opening"
  },
  {
   "product": "C/C=C1\\CN2B[SiH]12",
   "barrier": 51.5,
   "reaction_energy": 19.3,
   "error": 0.5
  },
  {
   "product": "CCC1=CN2B[SiH]12",
   "barrier": 58.4,
   "reaction_energy": 15.6,
   "error": 0.5
  },
  {
   "product": "CCC1=CN=B[SiH2]1",
   "barrier": 66.8,
   "reaction_energy": 17.1,
   "error": 0.6,
   "type": "[1,5] hydrogen shift"
  },
  {
   "product": "CC1C2=CN1B[SiH2]2",
   "barrier": 79.6,
   "reaction_energy": 76.3,
   "error": 0.6,
   "type": "ring closure (ring of 4)"
  },
  {
   "product": "C=CC1=CNB[SiH2]1",
   "barrier": 80.7,
   "reaction_energy": -23.9,
   "error": 0.5,
   "type": "[1,5] hydrogen shift"
  }
 ]
}

{
 "reactant": "Cc1ccc(CPC(=O)O)cc1",
 "reactions_kcal_mol": [
  {
   "product": "Cc1ccc(CP=C=O)cc1.O",
   "barrier": 62.8,
   "reaction_energy": 23.4,
   "error": 0.8,
   "type": "loss of water"
  },
  {
   "product": "C=C1C=CC(CPC(=O)O)C=C1",
   "barrier": 101.2,
   "reaction_energy": 30.3,
   "error": 0.9,
   "type": "[1,5] hydrogen shift"
  }
 ]
}

{
 "reactant": "C/C([SiH3])=C\\OC(C)C",
 "reactions_kcal_mol": [
  {
   "product": "C=CC.CC([SiH3])C=O",
   "barrier": 49.3,
   "reaction_energy": 13.3,
   "error": 0.6,
   "type": "loss of propene"
  },
  {
   "product": "C/C([SiH3])=C\\O.C=CC",
   "barrier": 65.8,
   "reaction_energy": 19.0,
   "error": 0.6,
   "type": "loss of propene"
  },
  {
   "product": "C=C([SiH3])C=O.CCC",
   "barrier": 65.9,
   "reaction_energy": 10.5,
   "error": 2.1
  }
 ]
}

{
 "reactant": "CC(=O)OCC1CC1.[CH2-][S+](C)C",
 "reactions_kcal_mol": [
  {
   "product": "C[S+](C)CC(C)([O-])OCC1CC1",
   "barrier": 9.1,
   "reaction_energy": 1.7,
   "error": 0.8,
   "type": "addition"
  }
 ]
}

{
 "reactant": "C=C=C(C)N=C.NC1(F)C2=C1C2",
 "reactions_kcal_mol": [
  {
   "product": "C=NC(=C)C(=C)[C@]12C[C@H]1[C@]2(N)F",
   "barrier": 4.1,
   "reaction_energy": -89.9,
   "error": 0.8,
   "type": "addition"
  },
  {
   "product": "C=C/C(C)=N\\CNC1(F)C2=C1C2",
   "barrier": 27.2,
   "reaction_energy": -33.3,
   "error": 0.8,
   "type": "addition"
  }
 ]
}

{
 "reactant": "CC(=C=O)N(F)SO",
 "reactions_kcal_mol": [
  {
   "product": "CC(=C=O)N=S=O.F",
   "barrier": 2.3,
   "reaction_energy": -53.2,
   "error": 0.6,
   "type": "loss of hydrogen fluoride"
  }
 ]
}

{
 "reactant": "CO[C@](C)(N)[C@H]1CO1",
 "reactions_kcal_mol": [
  {
   "product": "CC(=N)C1CO1.CO",
   "barrier": 54.4,
   "reaction_energy": 14.4,
   "error": 0.6,
   "type": "loss of methanol"
  },
  {
   "product": "CO[C@]1(C)N[C@@H]1CO",
   "barrier": 58.9,
   "reaction_energy": 0.2,
   "error": 0.6
  },
  {
   "product": "COC(C)(N)C(C)=O",
   "barrier": 64.0,
   "reaction_energy": -28.0,
   "error": 2.1
  },
  {
   "product": "COC(C)(N)CC=O",
   "barrier": 65.1,
   "reaction_energy": -21.9,
   "error": 2.1
  },
  {
   "product": "C[C@]1(N)OC[C@@H]1CO",
   "barrier": 79.8,
   "reaction_energy": -14.7,
   "error": 0.6
  }
 ]
}

{
 "reactant": "COC1(C)BCN1",
 "reactions_kcal_mol": [
  {
   "product": "CO[BH-]1C[NH+]=C1C",
   "barrier": 5.8,
   "reaction_energy": -31.8,
   "error": 0.5,
   "type": "[1,2] shift of a group"
  },
  {
   "product": "COC1=[NH+]C[BH2-]C1",
   "barrier": 26.0,
   "reaction_energy": -20.6,
   "error": 0.5
  }
 ]
}

{
 "reactant": "C/C=C(/C)[C@H]1CN[C@@H]1OC",
 "reactions_kcal_mol": [
  {
   "product": "C=C/C(C)=C\\C.COC=N",
   "barrier": 49.0,
   "reaction_energy": -1.1,
   "error": 0.7,
   "type": "retro-[2+2] cycloaddition"
  }
 ]
}